Calculated reactions, lowest barriers found (gas phase, electronic energies; reactants and products apart; closed-shell steps only)

From C=C[C@@H](C)[SiH2][C@@H](C)O

| product | reaction energy (kJ/mol) | barrier (kJ/mol) |
|---|---|---|
| C[C@H]1O[C@H](C)[C@@H](C)[SiH2]1 | -46 ± 2 | 227 ± 2 |
| C[C@@H]1O[C@H](C)[SiH2][C@@H]1C | -45 ± 2 | 234 ± 2 |
| C[C@@H]1CCO[C@H](C)[SiH2]1 | -44 ± 2 | 275 ± 2 |


From C=CC(C=C)=NO

| product | reaction energy (kJ/mol) | barrier (kJ/mol) |
|---|---|---|
| C=C/C(=C/C)N=O | 58 ± 2 | 146 ± 2 |
| C=CC(C=C)=[NH+][O-] | 30 ± 2 | 235 ± 2 |
| C=C=C(C=C)NO | 112 ± 2 | 308 ± 2 |


From [BH3-][OH+]B(O)C(C)Cl

| product | reaction energy (kJ/mol) | barrier (kJ/mol) |
|---|---|---|
| BOB(O)C(C)Cl.[H][H] | -28 ± 2 | 135 ± 2 |


From C=NC(C)/C=C(\C)OC

| product | reaction energy (kJ/mol) | barrier (kJ/mol) |
|---|---|---|
| C#N.C/C=C/C(C)OC | 24 ± 3 | 202 ± 3 |
| C=C/C=C(\C)OC.C=N | 77 ± 3 | 295 ± 3 |
| C=N/C(C)=C/C(C)OC | 5 ± 3 | 337 ± 3 |
| C=NC(C)C#CC.CO | 131 ± 3 | 339 ± 3 |


From BOC(C#CCC)CC

| product | reaction energy (kJ/mol) | barrier (kJ/mol) |
|---|---|---|
| B=O.CCC=C=CCC | -30 ± 3 | 157 ± 3 |
| [BH3-]/[O+]=C(/C#CCC)CC | 143 ± 3 | 210 ± 3 |
| BOC=C=CCC.C=C | 129 ± 3 | 257 ± 3 |
| BOC(CC)C(C)=C=C | -8 ± 3 | 356 ± 9 |
| BOC(C=C1CC1)CC | 26 ± 3 | 430 ± 3 |


From CCN1COC=N1

| product | reaction energy (kJ/mol) | barrier (kJ/mol) |
|---|---|---|
| CC[N+]1=COC[N-]1 | 109 ± 2 | 259 ± 2 |
| C1N=NCO1.C=C | 118 ± 2 | 271 ± 2 |
| CCN1CO[C]N1 | 119 ± 2 | 281 ± 2 |
| [C-]#[N+]N(CC)CO | 108 ± 2 | 305 ± 2 |


From C[C@@H]1C[C@]1([SiH3])Cl

| product | reaction energy (kJ/mol) | barrier (kJ/mol) |
|---|---|---|
| C=C([SiH3])C(C)Cl | -31 ± 2 | 220 ± 2 |
| C/C=C(/[SiH3])CCl | -27 ± 2 | 220 ± 2 |
| C[C@@H]1C[C@@H]1[SiH2]Cl | -165 ± 2 | 222 ± 2 |
| CC1C=C1[SiH3].Cl | 156 ± 2 | 293 ± 2 |
| C=CC(C)([SiH3])Cl | -22 ± 2 | 311 ± 2 |
| CC1=CC1.[SiH3]Cl | 75 ± 2 | 320 ± 2 |
| CC1CC1=[SiH2].Cl | 173 ± 2 | 324 ± 9 |


From C#CC1=CCN1.CC(N)(F)NN

| product | reaction energy (kJ/mol) | barrier (kJ/mol) |
|---|---|---|
| CC(N)(F)[NH+](N)/C=[C-]\C1=CCN1 | 123 ± 4 | 129 ± 4 |


From CC1=C(O)NO1

| product | reaction energy (kJ/mol) | barrier (kJ/mol) |
|---|---|---|
| CC(=O)C(=N)O | -325 ± 2 | 74 ± 9 |
| CC(=C=O)ON | -21 ± 2 | 262 ± 2 |


From NC1=COCC1.O=NC1CC1=O

| product | reaction energy (kJ/mol) | barrier (kJ/mol) |
|---|---|---|
| N=C1CCO[C@@H]1N(O)[C@@H]1CC1=O | -124 ± 4 | 78 ± 4 |
| N[C@@H]1CCO[C@H]1O/N=C1/CC1=O | -92 ± 4 | 127 ± 4 |


From NC(=S)C[N+](=O)[O-]

| product | reaction energy (kJ/mol) | barrier (kJ/mol) |
|---|---|---|
| N=C(S)C[N+](=O)[O-] | 52 ± 2 | 171 ± 2 |
| N=C1CS1.O=NO | 142 ± 2 | 179 ± 3 |
| C=[N+]([O-])O.N=C=S | 122 ± 2 | 204 ± 2 |
| C=C(N)SON=O | 104 ± 2 | 237 ± 2 |
| NC(CN=O)=S=O | 71 ± 2 | 252 ± 2 |
| NC(=S)/C=[N+](\[O-])O | 23 ± 2 | 258 ± 2 |


From C[C@@H](N)C[C@@H]1CC(Cl)=N1

| product | reaction energy (kJ/mol) | barrier (kJ/mol) |
|---|---|---|
| C=C(Cl)/N=C\CC(C)N | 9 ± 3 | 167 ± 3 |
| C=C(C)N.ClC1CC=N1 | 108 ± 3 | 232 ± 3 |
| C=CCC1CC(Cl)=N1.N | 75 ± 3 | 309 ± 3 |
| C[C@@H]1C[C@H](C)N=C(Cl)N1 | -120 ± 3 | 323 ± 3 |
| C[C@@H](N)C[C@@H](C#N)CCl | -96 ± 3 | 329 ± 3 |